Isomers by computed energy, kcal/mol (electronic energies, gas phase; best shapes found; machine-learned potential, ±0.8 kcal/mol)

isomer,energy
C=C([O-])CC(OC)C(F)(F)F,0.0
C=C(CC([O-])C(F)(F)F)OC,11.9
C=C([CH-]C(O)C(F)(F)F)OC,24.0
C=C(C[C-](O)C(F)(F)F)OC,37.8
[CH-]=C(CC(O)C(F)(F)F)OC,37.8
CO[C-]1COC(C(F)(F)F)C1,40.3